Computed reactions, easiest found (electronic energies, gas phase; relative to separate molecules; machine-learned potential, ±1 kcal/mol)

C=CO/C=N\C.CC(Cl)c1ncco1
  C/N=C\O[C@H]1C[C@H]2C=N[C@]1([C@@H](C)Cl)O2   Ea = 28.3 kcal/mol, ΔE = -8.5 kcal/mol
  C=CO[C@H](N=C)[C@H]1CN=C([C@H](C)Cl)O1   Ea = 40.6 kcal/mol, ΔE = -7.3 kcal/mol